Easiest reactions found, calculated (gas phase, electronic energies; products apart; closed-shell steps only)

Reactions of CCCC(=C=O)C(CC)CN
- C=N.CC/C=C(/C=O)CCC: barrier 60.0 ± 0.8 kcal/mol, energy change 16.0 ± 0.8 kcal/mol
- C=N.CC/C=C(\C=O)CCC: barrier 61.6 ± 2.1 kcal/mol, energy change 18.8 ± 0.8 kcal/mol
- CCC/C([C]O)=C(\CC)CN: barrier 68.1 ± 0.8 kcal/mol, energy change 46.4 ± 0.8 kcal/mol


Reactions of CCC(=O)C(N)(O)CO
- CCC(=O)C(=O)CO.N: barrier 37.3 ± 0.6 kcal/mol, energy change 14.6 ± 0.6 kcal/mol
- C=O.CC/C(O)=C(/N)O: barrier 43.6 ± 0.6 kcal/mol, energy change 36.8 ± 0.6 kcal/mol
- CC[C@@]1(O)O[C@@]1(N)CO: barrier 51.8 ± 0.6 kcal/mol, energy change 20.8 ± 0.6 kcal/mol
- CCC(=O)C(=N)CO.O: barrier 59.6 ± 0.7 kcal/mol, energy change 16.4 ± 0.6 kcal/mol
- CC[C@@]1(O)N[C@@]1(O)CO: barrier 61.9 ± 0.6 kcal/mol, energy change 26.2 ± 0.6 kcal/mol
- CCC(=O)/C(O)=C/O.N: barrier 82.5 ± 0.6 kcal/mol, energy change 11.3 ± 0.6 kcal/mol
- CCC(=O)C(N)=O.CO: barrier 87.9 ± 0.6 kcal/mol, energy change 5.2 ± 0.6 kcal/mol


Reactions of C=C/C=C(/CC)CO
- C/C=C\C(=C/O)CC: barrier 40.0 ± 0.3 kcal/mol, energy change -5.7 ± 0.3 kcal/mol
- CCC1(CO)C=CC1: barrier 46.9 ± 0.3 kcal/mol, energy change 10.1 ± 0.3 kcal/mol
- CCC1=CC(C)OC1: barrier 56.4 ± 0.4 kcal/mol, energy change -11.2 ± 0.3 kcal/mol
- C=C(/C=C\CO)CC: barrier 57.8 ± 0.4 kcal/mol, energy change 2.9 ± 0.3 kcal/mol